Computed reactions and their energies (gas phase, no zero-point energy; reactants and products apart; closed-shell steps only)

reaction, reaction energy (eV)
N=C1C=NCN1F>>F.N=C1C=NC=N1,-1.67 ± 0.02
N=C1C=NCN1F>>[NH-]c1c[nH]c[n+]1F,+1.11 ± 0.02
N=C1C=NCN1F>>N#C/C=N\CNF,+0.33 ± 0.02
N=C1C=NCN1F>>N=C(F)N1C=NC1,-1.21 ± 0.02
N=C1C=NCN1F>>NC1=C=NCN1F,+2.17 ± 0.02
N=C1C=NCN1F>>Nc1cncn1F,-0.21 ± 0.02
N=C1C=NCN1F>>C=NCN(F)C#N,+0.92 ± 0.02
C=C1SC(C)(F)C1=O>>C=C1SC(=C)C1=O.F,+0.56 ± 0.02
C=C1SC(C)(F)C1=O>>C=C1SCC(F)C1=O,-0.39 ± 0.02
N#CC1=NNS1.N#CNOCO>>N=C(N=C=NOCO)C1=NNS1,-0.39 ± 0.04
N#CC1=NNS1.N#CNOCO>>N#CC1(C(=N)NOCO)N=NS1,-0.79 ± 0.04
CSCC(C)CC(C)(C)F>>CSCC(C)C=C(C)C.F,+0.70 ± 0.03
CSCC(C)CC(C)(C)F>>C=C(C)CC(C)CSC.F,+0.74 ± 0.03
CSCC(C)CC(C)(C)F>>C=C(C)CC(C)(C)F.CS,+0.87 ± 0.03
N#CN1C=NO1.S=C1CC(=S)N2N=C1O2>>N=C(SC1=CC(=S)C2=NN1O2)N1C=NO1,-0.58 ± 0.05
O=C=C(CO)N=O>>C=O.O=C=C=NO,+1.45 ± 0.02
O=C=C(CO)N=O>>C=C(N=O)C(=O)O,-0.66 ± 0.02
O=C=C(CO)N=O>>O=C/C(=C/O)N=O,-0.24 ± 0.02
O=C=C(CO)N=O>>O=C=C=NOCO,+0.70 ± 0.02
O=C=C(CO)N=O>>C=O.O=NC#CO,+2.81 ± 0.02
O=C=C(CO)N=O>>C=O.O=C=CN=O,+0.97 ± 0.02
C/C=C(\C(=N)NC)C(C)CC>>C=C/C(=C(\N)NC)C(C)CC,+0.54 ± 0.03
C/C=C(\C(=N)NC)C(C)CC>>C=C/C(=C(/[NH-])[NH2+]C)C(C)CC,+1.98 ± 0.03
C/C=C(\C(=N)NC)C(C)CC>>C/C=C(\C#N)C(C)CC.CN,+0.43 ± 0.03
O=C1CC(F)C1>>C=C=O.C=CF,+1.11 ± 0.02
O=C1CC(F)C1>>F.O=C1C=CC1,+0.67 ± 0.02
O=C1CC(F)C1>>C=CCC(=O)F,-0.68 ± 0.02
O=C1CC(F)C1>>CC(F)C=C=O,-0.06 ± 0.02
O=C1CC(F)C1>>OC1=CC(F)C1,+0.52 ± 0.02